Calculated relative energies of isomers, kcal/mol (electronic energies, gas phase; best shapes found; ±0.6 kcal/mol)

C/N=C/C(F)C#N < CN1CC1(F)C#N < CN1CC(F)=C=N1
0.0, 12.9, 73.0

---

CSC(=O)CCOP ≈ CSC1(O)CCOP1 < C=CC(O)(PO)SC
0.0, 0.0, 10.0

---

CN=C=C(C(C)=O)C(C)C < C=N/C=C(\C(=C)O)C(C)C < C=C(O)C(=C=NC)C(C)C < C/C(O)=C(\C1=NC1)C(C)C < C=C([O-])C(C#[N+]C)C(C)C
0.0, 6.8, 15.9, 19.6, 46.3

---

Br[SiH]1C=CCC1 < BrC1CC=C[SiH2]1 < BrC1CCC=[SiH]1
0.0, 38.6, 62.5

---

CC1(N2CSC2)C=C1Br < C/C(=C\[C]Br)N1CSC1 < C=[N+](C[S-])C1(C)C=C1Br
0.0, 2.0, 16.2

---

C#CSCC(=O)NN < C=C1OC2(CS1)NN2 < C#CSCC1(O)NN1 < [C]1COC2(CS1)NN2
0.0, 2.8, 29.1, 44.5